[R]CC(=O)SC with ozone (addition): calculated barriers for 5 substituents R (gas phase, no zero-point energy; relative to separate molecules; lowest routes found)

R = 2-hydroxyethyl: CSC(=O)CCCO.O=[O+][O-] → O=C(CCCO)SCOOO

barrier, reaction energy (kJ/mol)
2-hydroxyethyl: 93 ± 9, -190 ± 3
2-oxopropyl: 97 ± 9, -171 ± 4
chloromethyl: 103 ± 9, -177 ± 3
phenoxy: 105 ± 9, -177 ± 4
carboxy: 108 ± 9, -173 ± 3